Retro-[4+2] cycloaddition: 12 computed examples (gas phase, no zero-point energy; closed-shell steps only; from a machine-learned potential, ±0.6 kcal/mol)

(barrier; kcal/mol)
COC1=C=CC(O)C(=O)O1 | C#CC(=O)OC.O=C=CO | 44.5
C1CN=NOC1 | C=C.C=NN=O | 59.6
CC1CSC(N)=CS1 | C=CC.NC(=S)C=S | 41.9
CN1SC(=O)N=CC1(C)C | CC(C)=CN=C=O.CN=S | 39.6
C1=NCN=CC1 | C#N.C=CN=C | 52.0
OC1C=NCC=N1 | C#N.C=N/C=C/O | 52.7
C/N=C1\C=CCOC1=O | C=CC=C=NC.O=C=O | 53.3
C=C1N=C=C(Cl)C(C)O1 | C/C=C(/Cl)C#N.C=C=O | 15.8
OC1C=NCC=N1 | C#N.C=C/N=C/O | 46.3
C=C1CON=C(OC)C1 | C=C(N=O)OC.C=C=C | 82.2
O=C1C=NC2=C1SOCS2 | C=O.O=c1cnc(=S)c1=S | 23.2
CC1C=C(F)OCN1 | C/C=C/C(=O)F.C=N | 23.2